Isomers by computed energy, kJ/mol (gas phase, no zero-point energy; best shapes found; ±2 kJ/mol)

isomer,energy
CC(Br)C=C=CBr,0
C#C[C@H](Br)[C@H](C)Br,3
C#CC(Br)CCBr,7
Br[C@H]1CC[C-]2[Br+][C@@H]21,150

isomer,energy
CC(=O)C/C(O)=[O+]/CCF,0
CC(=[OH+])/C=C(/O)OCCF,13
C=C(O)C/C(O)=[O+]/CCF,59
CC(=O)CC(=O)[OH+]CCF,125

isomer,energy
CC[C@H]1C[SiH2][C@@H]1SC,0
CC/C(=C\SC)C[SiH3],15
C=C(CC)C([SiH3])SC,30
CCC([C]SC)C[SiH3],205

isomer,energy
CC/C(=C/O)CS[SiH3],0
CCC([SiH3])(C=O)CS,46
CC[C@]1([SiH3])CS[C@@H]1O,67

isomer,energy
CC1(C)[C@H]2CC[C@]1(S)C2,0
CC/C(S)=C\C=C(C)C,1
CCC(=S)/C=C\C(C)C,11
C=CC(C)(C)C(=S)CC,25
CCC1(S)C=CC1(C)C,61

isomer,energy
CCCN1CC=NC1,0
C=NCC/N=C/CC,39
C=NCC(CC)N=C,50
C=NCCN/C=C/C,53